Retro-[4+2] cycloaddition, calculated barrier and reaction energy (gas phase, electronic energies; products apart; closed-shell steps only; ±0.6 kcal/mol)

(barrier, reaction energy; kcal/mol)
NC1ON=CNO1>>N=CN=O.NC=O  24.6  -10.1
CC1=C=CSN=C1CF>>CC#CC=S.N#CCF  36.8  9.6
C=CC1=NCCCS1>>C=C.C=CC(=S)N=C  54.5  44.0
CC1=NC(C)N=C(N)C1>>C=C(N)/N=C\C.CC#N  58.6  33.8
C=C=C1CSCN=C1C>>C=C=C=C(C)N=C.C=S  79.6  59.9
CC1CC=NNC1=O>>C=CN=N.CC=C=O  87.8  65.6